Easiest reactions found, calculated (gas phase, no zero-point energy; products apart; closed-shell steps only; machine-learned potential)

Reactions of O=[N+]([O-])C[SiH2]c1ccc(C(F)(F)F)cc1
1. C=[N+]([O-])O[SiH2]c1ccc(C(F)(F)F)cc1; barrier 1.22 ± 0.05 eV; ΔE -0.38 ± 0.05 eV
2. [O-]/[N+](O)=C/[SiH2]c1ccc(C(F)(F)F)cc1; barrier 2.63 ± 0.05 eV; ΔE 0.48 ± 0.05 eV
3. O=NOC[SiH2]c1ccc(C(F)(F)F)cc1; barrier 2.88 ± 0.05 eV; ΔE 0.25 ± 0.05 eV
4. O=[N+](C[SiH2][O-])c1ccc(C(F)(F)F)cc1; barrier 3.27 ± 0.05 eV; ΔE -0.10 ± 0.05 eV

Reactions of C[Si](C)(C)[SiH2]CC(=O)O
1. C=C(O)O[SiH2][Si](C)(C)C; barrier 1.67 ± 0.03 eV; ΔE 0.37 ± 0.03 eV
2. C[Si](C)(C)[SiH2]C=C(O)O; barrier 3.01 ± 0.03 eV; ΔE 1.00 ± 0.03 eV
3. C[Si](C)(C)[SiH2]C=C=O.O; barrier 3.24 ± 0.03 eV; ΔE 1.31 ± 0.03 eV
4. C[SiH2][Si](C)(C)C.O=C=O; barrier 3.32 ± 0.03 eV; ΔE -0.14 ± 0.03 eV
5. C[Si]1(C)CC(=O)C[SiH2]1.O; barrier 3.73 ± 0.03 eV; ΔE 0.83 ± 0.03 eV

Reactions of CC[SiH2]Cc1ccc(C)cc1
1. CC[Si@H]1C[C@@]12C=C[C@H](C)C=C2; barrier 2.86 ± 0.04 eV; ΔE 1.93 ± 0.03 eV

Reactions of CS(=O)(=O)C[SiH2]C1CC1
1. CS(=O)(O)=C[SiH2]C1CC1; barrier 2.55 ± 0.03 eV; ΔE 1.70 ± 0.03 eV
2. C=S(=O)(O)C[SiH2]C1CC1; barrier 2.74 ± 0.03 eV; ΔE 2.03 ± 0.03 eV
3. CS(=O)C[SiH](O)C1CC1; barrier 2.97 ± 0.03 eV; ΔE -1.32 ± 0.03 eV
4. CS1(=O)(O)C[SiH2]C12CC2; barrier 3.67 ± 0.03 eV; ΔE 3.00 ± 0.03 eV

Reactions of C=CC[SiH2][Si](C)(C)C
1. C[C@H]1C[Si@H]1[Si](C)(C)C; barrier 2.29 ± 0.02 eV; ΔE 0.30 ± 0.02 eV
2. C[Si](C)(C)[SiH]1CCC1; barrier 2.77 ± 0.09 eV; ΔE -0.20 ± 0.02 eV

Reactions of C[Si](C)(C)[SiH2]Cc1ccc(C#N)cc1
1. C[Si](C)(C)[Si@H]1C[C@@]12C=C[C@H](C#N)C=C2; barrier 2.75 ± 0.04 eV; ΔE 1.89 ± 0.04 eV

Reactions of CS(=O)(=O)C[SiH2]CO
1. CS1(=O)(O)C[SiH2]CO1; barrier 2.30 ± 0.02 eV; ΔE 1.96 ± 0.03 eV
2. CS(=O)(O)=C[SiH2]CO; barrier 2.72 ± 0.02 eV; ΔE 1.53 ± 0.03 eV
3. C[SiH](O)CS(C)(=O)=O; barrier 2.89 ± 0.02 eV; ΔE -2.24 ± 0.02 eV
4. C=S(=O)(O)C[SiH2]CO; barrier 2.92 ± 0.02 eV; ΔE 2.06 ± 0.03 eV
5. CS(=O)C[SiH](O)CO; barrier 3.10 ± 0.03 eV; ΔE -1.14 ± 0.02 eV

Reactions of CS[SiH2]CCN
1. C=C.CS[SiH2]N; barrier 1.85 ± 0.02 eV; ΔE 0.14 ± 0.02 eV
2. CS[SiH]1CCN1.[H][H]; barrier 2.65 ± 0.02 eV; ΔE 0.50 ± 0.02 eV
3. C=C[SiH2]SC.N; barrier 2.67 ± 0.02 eV; ΔE 0.66 ± 0.02 eV
4. C=CN.CS[SiH3]; barrier 2.88 ± 0.02 eV; ΔE 1.20 ± 0.02 eV
5. C=S.NCC[SiH3]; barrier 3.35 ± 0.02 eV; ΔE 2.17 ± 0.02 eV
6. C=N.C[SiH2]SC; barrier 3.60 ± 0.09 eV; ΔE 0.85 ± 0.02 eV

Reactions of CC#C[SiH2]CNC(C)=O
1. CC#C[Si@H]1CN[C@H](C)O1; barrier 2.15 ± 0.03 eV; ΔE -0.68 ± 0.03 eV
2. CC(=O)NC[SiH]1C=C1C; barrier 2.55 ± 0.03 eV; ΔE 0.51 ± 0.03 eV
3. C.CC#C[SiH2]CN=C=O; barrier 3.82 ± 0.03 eV; ΔE 0.76 ± 0.03 eV
4. C=C=C=[SiH2].CNC(C)=O; barrier 4.23 ± 0.03 eV; ΔE 2.55 ± 0.03 eV

Reactions of CS(=O)(=O)[SiH2]CCC(=O)O
1. CS(=O)(=O)[Si@H]1CC[C@H](O)O1; barrier 1.90 ± 0.03 eV; ΔE -0.68 ± 0.03 eV
2. CS(=O)(O)=[SiH]CCC(=O)O; barrier 2.30 ± 0.03 eV; ΔE 1.68 ± 0.03 eV
3. CS1(=O)=[SiH]CCC(O)(O)O1; barrier 2.35 ± 0.03 eV; ΔE 2.03 ± 0.03 eV
4. C=S(=O)(O)[SiH2]CCC(=O)O; barrier 2.73 ± 0.03 eV; ΔE 2.00 ± 0.03 eV
5. C.O=C(O)CC[SiH]1OS1=O; barrier 2.99 ± 0.09 eV; ΔE 0.06 ± 0.03 eV
6. CC[SiH2]S(C)(=O)=O.O=C=O; barrier 3.50 ± 0.03 eV; ΔE -0.04 ± 0.03 eV

Reactions of C[SiH2]F
1. C=[SiH]F.[H][H]; barrier 3.80 ± 0.01 eV; ΔE 2.70 ± 0.01 eV
2. FC[SiH3]; barrier 4.97 ± 0.01 eV; ΔE 2.69 ± 0.01 eV

Reactions of CC(=O)N[SiH2]COc1ccccc1
1. C=C(O)N[SiH2]COc1ccccc1; barrier 3.01 ± 0.04 eV; ΔE 1.07 ± 0.04 eV
2. C=[SiH]NC(C)=O.O=C1C=CC=CC1; barrier 3.04 ± 0.04 eV; ΔE 2.17 ± 0.04 eV
3. C.O=C=N[SiH2]COc1ccccc1; barrier 3.73 ± 0.04 eV; ΔE 0.26 ± 0.04 eV
4. CC(=O)N[SiH2]C=O.c1ccccc1; barrier 4.59 ± 0.05 eV; ΔE 0.59 ± 0.04 eV